Computed activation energies (gas phase, electronic energies; relative to separate molecules; closed-shell steps only; machine-learned potential)

product, barrier (kcal/mol)

Reactions of C=C/C=N/C.O=C1NC(O)S1
CN/C=C\CN1C(=O)SC1O	22 ± 1  (addition)


Reactions of CN[C@@H](N)[BH2-][C@H](C#[O+])[C@@H](P)Cl
C[NH+]1[BH2-]C(C(P)Cl)C(=O)C1N	24 ± 1


Reactions of C[C@@H]1C=CS[C@@H]1C
CC/C(C)=C\C=S	68 ± 1


Reactions of C[Si](C)(Cl)N[S+]=C=C=[BH-]N
C[Si@@]1(Cl)C[C@H](BN)[C]SN1	64 ± 1
C[Si@@]1(Cl)C[C@@H](BN)[C]SN1	64 ± 1
C[Si](C)(Cl)[N+]#S#C/C=[BH-]\N	71 ± 1  ([1,4] hydrogen shift)
CN[Si](C)(Cl)[S+]=C=C=[BH-]N	80 ± 1
C=[Si](C)N[S+]=C=C=[BH-]N.Cl	84 ± 1  (loss of hydrogen chloride)
C[Si]1(Cl)C/C(=C\[BH-]=[NH2+])SN1	84 ± 2


Reactions of CCN1CC1=O.O=C=CC(Br)Br
CCN(C)C(=O)C(=C=O)C(Br)Br	40 ± 1
CCN1CC1(O)OC#CC(Br)Br	43 ± 1  (addition)
CC(C(=O)CC(Br)Br)N1CC1=O	65 ± 1  (addition)


Reactions of SC1=C(Cl)N(C2=NCC2)BC1
C=NC(=C)N1BCC(S)=C1Cl	36 ± 1  (ring opening)